Isomers by computed energy, eV (electronic energies, gas phase; best shapes found; from a machine-learned potential)

| isomer | energy |
|---|---|
| CCC(=C=CC=S)C#CCS | 0.00 |
| C=C/C(C#CCS)=C1\CC1S | 0.31 ± 0.03 |
| C/C=C(/C#CCS)C1=CC1S | 0.82 ± 0.03 |
| C=CC(=C=CCS)C1=CC1S | 0.85 ± 0.03 |
| C/C=C(/C#CCS)C1(S)C=C1 | 1.07 ± 0.03 |

---

| isomer | energy |
|---|---|
| C/C=C/C(=C\C#N)C(C)=O | 0.00 |
| CC(=O)/C(=C/C#N)C1CC1 | 0.38 ± 0.03 |
| C=C(O)/C(=C/C#N)C1CC1 | 0.74 ± 0.03 |
| CC(=O)C1=CCCN=C=C1 | 1.15 ± 0.03 |
| CC(=O)[C@@]1(C=C=N)[C@@H]2C[C@@H]21 | 2.29 ± 0.03 |

---

| isomer | energy |
|---|---|
| CO[C@@]1(N)C[C@](C)(N)S1 | 0.00 |
| C=C(N)CC(N)(S)OC | 0.25 ± 0.03 |
| C=C(N)CC([NH3+])([S-])OC | 0.82 ± 0.03 |

---

| isomer | energy |
|---|---|
| CCP1COC(C)(O)CO1 | 0.00 |
| CCP(CO)OCC(C)=O | 0.34 ± 0.03 |
| CCP(CO)O/C=C(/C)O | 0.57 ± 0.03 |
| CCP(CO)C(C)(O)C=O | 0.76 ± 0.03 |

---

| isomer | energy |
|---|---|
| CC1(C)N[SiH2]CC(=O)C1=S | 0.00 |
| C[C@@]12C[C@@H]3S[C@]3(C[SiH2]N1)O2 | 0.12 ± 0.03 |
| C=C(C)N[SiH2]CC(=O)C=S | 0.57 ± 0.03 |
| CC(C)=N[SiH2]CC(=O)C=S | 0.61 ± 0.03 |
| CC1(C)N[SiH2]CC(=C=S)O1 | 0.96 ± 0.03 |
| CC(=C=S)OC(C)(C)N=[SiH2] | 2.93 ± 0.03 |

---

| isomer | energy |
|---|---|
| C/C=C(/C(C)=O)C1CC1 | 0.00 |
| CC/C(=C\C=O)C1CC1 | 0.21 ± 0.02 |
| C/C=C(/CC=O)C1CC1 | 0.36 ± 0.02 |
| C=C/C(=C\CO)C1CC1 | 0.79 ± 0.02 |
| C=C/C(=C/CC)C1CO1 | 0.93 ± 0.02 |
| C/C=C(\C1CC1)C1CO1 | 1.29 ± 0.02 |

---

| isomer | energy |
|---|---|
| CCC(=O)CC(=O)/C=C/[O-] | 0.00 |
| CC/C([O-])=C\C(=O)CC=O | 0.10 ± 0.02 |
| C=C([O-])C(C=O)C(=O)CC | 0.84 ± 0.02 |
| C/C=C(\[O-])CC(=O)CC=O | 0.89 ± 0.02 |
| CCC(O)=C=C([O-])CC=O | 1.92 ± 0.02 |

---

| isomer | energy |
|---|---|
| O=C(O)ONCC=S | 0.00 |
| O=C(O)SC1CNO1 | 0.53 ± 0.02 |
| O=C(O)/[S+]=C/CN[O-] | 1.59 ± 0.09 |

---

| isomer | energy |
|---|---|
| C=N[C@@H]1CCCC[C@@]1(C)CCl | 0.00 |
| CCCC(C)(CCl)C1=NCC1 | 0.79 ± 0.03 |
| C=NC(=C)C(C)(CCl)CCC | 0.86 ± 0.03 |

---

| isomer | energy |
|---|---|
| C=C(C)C(=C)C(=O)OC | 0.00 |
| C=CCC(=C)C(=O)OC | 0.11 ± 0.02 |
| C=C(C(=O)OC)C1CC1 | 0.36 ± 0.02 |
| CO/C(O)=C1\CC12CC2 | 2.56 ± 0.02 |